Computed reactions, easiest found (electronic energies, gas phase; relative to separate molecules; ±4 kJ/mol)

From COC1=NC1=O.S=C1C=CCO1

| product | barrier (kJ/mol) | reaction energy (kJ/mol) |
|---|---|---|
| COC1(Sc2ccco2)N=C1O | 122 | -32 |
| CO[C@@]1([C@@H]2C=COC2=S)NC1=O | 132 | -60 |
| CO[C@@]12SC3=C[C@@H](CO3)N1C2=O | 143 | 102 |
| COC1=N[C@@]12O[C@@H]1C=C(OC1)S2 | 221 | 181 |
| COC1=N[C@@]12O[C@H]1C=C(OC1)S2 | 226 | 182 |
| COC1(C2=CC(=S)OC2)N=C1O | 294 | -57 |

---

From C#C/C(C=C=CN)=C/C

| product | barrier (kJ/mol) | reaction energy (kJ/mol) |
|---|---|---|
| C#CC1(CC)C=C1C=N | 213 | 72 |
| C#CC(/C=C\C=N)=C/C | 218 | -66 |
| C#C/C=C(/C#C)C(C)N | 262 | 9 |